[R]C=C[N+](=O)[O-] with phosphine ([3+1] cycloaddition): computed barriers for 8 substituents R (gas phase, no zero-point energy; relative to separate molecules; lowest routes found; ±0.03 eV)

R = silyl: O=[N+]([O-])/C=C/[SiH3].P → [SiH3]/C=C/N1O[PH3]O1

| R | barrier (eV) | reaction energy (eV) |
|---|---|---|
| cyanomethyl | 1.26 | -0.14 |
| silyl | 1.26 | -0.12 |
| mercapto | 1.32 | -0.03 |
| propargyl | 1.35 | -0.02 |
| oxiranyl | 1.29 | -0.10 |
| isopropyl | 1.35 | -0.03 |
| trifluoromethoxy | 1.27 | -0.11 |
| cyclopropyl | 1.41 | 0.00 |